Loss of methanethiol, calculated barrier and reaction energy (gas phase, no zero-point energy; products apart; closed-shell steps only; ±3 kJ/mol)

(barrier, reaction energy; kJ/mol)
- CS[C@H](O)[C@@H]1N[C@@]1(C)F → CS.C[C@@]1(F)N[C@H]1C=O: 206, +58
- CSC(=C=C(O)P)C(C)=O → CC(=O)C#CC(O)=P.CS: 201, +94
- CSC(O)(O)C(C)(C)C → CC(C)(C)C(=O)O.CS: 138, -20
- CN[C@]1(SC)CO[C@@H]1C → C/N=C1\COC1C.CS: 199, +72
- CSC1(Br)CC1 → BrC1=CC1.CS: 363, +215
- CSC1(C)OCCC(=O)O1 → C=C1OCCC(=O)O1.CS: 243, +112